Lowest calculated barriers found (gas phase, electronic energies; products apart; closed-shell steps only; from a machine-learned potential)

reaction, barrier, reaction energy (kcal/mol)
C[C@@H]1C[C@]1(C)C(C)(C)Cl>>C/C=C/C(C)C(C)(C)Cl,69.5 ± 2.1,-10.2 ± 0.6
C=C(C)CC(=O)/N=C(\C)Br>>C=C(C)C/C(O)=N/C(=C)Br,35.0 ± 0.7,10.9 ± 0.7
C=C(C)CC(=O)/N=C(\C)Br>>C=C1COC(/N=C(\C)Br)C1,88.3 ± 2.1,14.3 ± 0.7
COC(=C=S)C(C)(N)S>>CO[C@@]1(C=S)S[C@]1(C)N,27.2 ± 2.1,-9.4 ± 0.6
COC(=C=S)C(C)(N)S>>COC(=C=S)C(C)([NH3+])[S-],30.6 ± 0.6,18.4 ± 0.6
COC(=C=S)C(C)(N)S>>CC(N)=S.COC#CS,37.9 ± 0.6,22.4 ± 0.6